Isomers, calculated energies in kcal/mol (electronic energies, gas phase; best shapes found)

FC[C@H]1C(=S)OCC[C@H]1F  0.0
O=CCC(F)/C(=C/S)CF  12.9 ± 0.7
FC[C@]1(C=S)OCC[C@H]1F  13.7 ± 0.7
FC[C@]1(C=S)OCC[C@@H]1F  13.9 ± 0.7
OCCC(F)C(=C=S)CF  24.9 ± 0.7
[OH+]=CCC(F)/C(=C/[S-])CF  63.0 ± 2.1

CBC1=C(C)C(C)CC1=O  0.0
C=C1CC(=O)[C@H](BC)[C@H]1C  13.3 ± 0.7
C=C(C)C(C)C(BC)=C=O  17.2 ± 0.7